Computed reactions, easiest found (gas phase, electronic energies; relative to separate molecules; products apart, ions in contact; closed-shell steps only)

Reactant: O=Cc1cccnc1Br
Product: O=C=C1C=CCN=C1Br
Reaction energy: 26 ± 1 kcal/mol
Barrier: 90 ± 1 kcal/mol

---

Reactant: C=CN(C)C.ClC1=CCC1
Product: CN(C)CCC1(Cl)C=CC1
Reaction energy: -19 ± 1 kcal/mol
Barrier: 35 ± 2 kcal/mol

Reactant: C=CN(C)C.ClC1=CCC1
Product: CN(C)CCC1CC=C1Cl
Reaction energy: -20 ± 1 kcal/mol
Barrier: 36 ± 1 kcal/mol

Reactant: C=CN(C)C.ClC1=CCC1
Product: C[C@H](N(C)C)[C@@]1(Cl)C=CC1
Reaction energy: -19 ± 1 kcal/mol
Barrier: 43 ± 1 kcal/mol

Reactant: C=CN(C)C.ClC1=CCC1
Product: CC(C1=C(Cl)CC1)N(C)C
Reaction energy: -24 ± 1 kcal/mol
Barrier: 58 ± 1 kcal/mol

Reactant: C=CN(C)C.ClC1=CCC1
Product: C=CN(C)CC1(Cl)CCC1
Reaction energy: -30 ± 1 kcal/mol
Barrier: 85 ± 1 kcal/mol

---

Reactant: C1=CCC1.CC(=O)O
Product: CC(=O)OC1CCC1
Reaction energy: -22 ± 1 kcal/mol
Barrier: 33 ± 1 kcal/mol

Reactant: C1=CCC1.CC(=O)O
Product: CC(O)(O)C1C=CC1
Reaction energy: -2 ± 1 kcal/mol
Barrier: 45 ± 1 kcal/mol

Reactant: C1=CCC1.CC(=O)O
Product: C=C(O)OC1CCC1
Reaction energy: 4 ± 1 kcal/mol
Barrier: 46 ± 1 kcal/mol

Reactant: C1=CCC1.CC(=O)O
Product: C[C@H](O)O[C@H]1C=CC1
Reaction energy: 11 ± 1 kcal/mol
Barrier: 58 ± 1 kcal/mol

Reactant: C1=CCC1.CC(=O)O
Product: C[C@H](O)O[C@@H]1C=CC1
Reaction energy: 11 ± 1 kcal/mol
Barrier: 59 ± 1 kcal/mol

---

Reactant: N#CC1=C=C(O)CNC1N
Product: N#CC1=CC(=O)CNC1N
Reaction energy: -45 ± 1 kcal/mol
Barrier: 25 ± 1 kcal/mol

Reactant: N#CC1=C=C(O)CNC1N
Product: N#CC=C=C(O)CNC=N
Reaction energy: -12 ± 1 kcal/mol
Barrier: 46 ± 1 kcal/mol

Reactant: N#CC1=C=C(O)CNC1N
Product: N#CC#CC(O)C/N=C/N
Reaction energy: -12 ± 1 kcal/mol
Barrier: 47 ± 1 kcal/mol

Reactant: N#CC1=C=C(O)CNC1N
Product: N#CC1=C[C@]2(O)CN2[C@H]1N
Reaction energy: -24 ± 1 kcal/mol
Barrier: 77 ± 1 kcal/mol

---

Reactant: CCN(S)C(C)(C)Cl
Product: C=C(C)N(S)CC.Cl
Reaction energy: 20 ± 1 kcal/mol
Barrier: 26 ± 1 kcal/mol

Reactant: CCN(S)C(C)(C)Cl
Product: C=C(C)Cl.CCNS
Reaction energy: 24 ± 1 kcal/mol
Barrier: 78 ± 1 kcal/mol

Reactant: CCN(S)C(C)(C)Cl
Product: C=C.CC(C)(Cl)NS
Reaction energy: 21 ± 1 kcal/mol
Barrier: 81 ± 1 kcal/mol

---

Reactant: N#Cc1ncccc1CO
Product: N=C1OCc2cccnc21
Reaction energy: -6 ± 1 kcal/mol
Barrier: 64 ± 1 kcal/mol

Reactant: N#Cc1ncccc1CO
Product: N=C=c1nccc/c1=C\O
Reaction energy: 45 ± 1 kcal/mol
Barrier: 66 ± 1 kcal/mol

Reactant: N#Cc1ncccc1CO
Product: N=C=c1nccc/c1=C/O
Reaction energy: 42 ± 1 kcal/mol
Barrier: 70 ± 1 kcal/mol

Reactant: N#Cc1ncccc1CO
Product: C=O.N#Cc1ccccn1
Reaction energy: 20 ± 1 kcal/mol
Barrier: 95 ± 1 kcal/mol

Reactant: N#Cc1ncccc1CO
Product: C=C1C=CC(O)N=C1C#N
Reaction energy: 24 ± 1 kcal/mol
Barrier: 102 ± 1 kcal/mol

---

Reactant: C=CC1=CCC1.CBC
Product: CB(C)C(C)C1=CCC1
Reaction energy: -30 ± 1 kcal/mol
Barrier: 4 ± 1 kcal/mol

Reactant: C=CC1=CCC1.CBC
Product: CB(C)CC=C1CCC1
Reaction energy: -32 ± 1 kcal/mol
Barrier: 22 ± 1 kcal/mol

Reactant: C=CC1=CCC1.CBC
Product: C/C=C1\CCC1B(C)C
Reaction energy: -34 ± 1 kcal/mol
Barrier: 45 ± 1 kcal/mol

Reactant: C=CC1=CCC1.CBC
Product: CB(C)[C@H]1C[C@@H]2CC[C@@H]21
Reaction energy: -25 ± 1 kcal/mol
Barrier: 54 ± 1 kcal/mol

---

Reactant: C=C/C=C\OC.CSC1=CCC1
Product: CO/C=C\[C@H](C)[C@]1(SC)C=CC1
Reaction energy: -18 ± 1 kcal/mol
Barrier: 38 ± 1 kcal/mol

---

Reactant: CNC1(O)CN1SNC=N
Product: CNC(=O)N(C)SNC=N
Reaction energy: -44 ± 1 kcal/mol
Barrier: 42 ± 1 kcal/mol

Reactant: CNC1(O)CN1SNC=N
Product: C[NH2+]C1([O-])CN1SNC=N
Reaction energy: 26 ± 1 kcal/mol
Barrier: 43 ± 1 kcal/mol

Reactant: CNC1(O)CN1SNC=N
Product: CNC(O)(CNC=N)N=S
Reaction energy: -4 ± 2 kcal/mol
Barrier: 47 ± 1 kcal/mol

Reactant: CNC1(O)CN1SNC=N
Product: C/N=C1\CN1SNC=N.O
Reaction energy: 25 ± 1 kcal/mol
Barrier: 63 ± 1 kcal/mol

Reactant: CNC1(O)CN1SNC=N
Product: CNC1=CN1SNC=N.O
Reaction energy: 53 ± 1 kcal/mol
Barrier: 72 ± 1 kcal/mol

---

Reactant: CC#CC1=CCC1.c1ccoc1
Product: CC1=C(C2=CCC2)[C@H]2C=C[C@@H]1O2
Reaction energy: -14 ± 1 kcal/mol
Barrier: 29 ± 1 kcal/mol

Reactant: CC#CC1=CCC1.c1ccoc1
Product: CC1=C=C2CC[C@H]2[C@@H]2C=CO[C@H]12
Reaction energy: -2 ± 1 kcal/mol
Barrier: 34 ± 1 kcal/mol

Reactant: CC#CC1=CCC1.c1ccoc1
Product: CC1=C=C2CC[C@H]2[C@@H]2OC=C[C@H]12
Reaction energy: -2 ± 1 kcal/mol
Barrier: 39 ± 1 kcal/mol

Reactant: CC#CC1=CCC1.c1ccoc1
Product: C=C=C(C1=CCC1)C1C=COC1
Reaction energy: -4 ± 1 kcal/mol
Barrier: 46 ± 1 kcal/mol

---

Reactant: C=C=C(O)CN.CPC=C=O
Product: C=C(C(=O)CN)C(=O)CPC
Reaction energy: -47 ± 1 kcal/mol
Barrier: 15 ± 1 kcal/mol

Reactant: C=C=C(O)CN.CPC=C=O
Product: C#CC(O)(CN)C(=O)CPC
Reaction energy: -20 ± 1 kcal/mol
Barrier: 45 ± 1 kcal/mol

---

Reactant: CSC1=CCC1.NN
Product: CSC1(NN)CCC1
Reaction energy: -26 ± 1 kcal/mol
Barrier: 47 ± 1 kcal/mol

Reactant: CSC1=CCC1.NN
Product: C[S+]=C1CCC1.[NH-]N
Reaction energy: 44 ± 2 kcal/mol
Barrier: 47 ± 2 kcal/mol